[1,2] shift of a group, calculated barrier (electronic energies, gas phase; closed-shell steps only)

(barrier; kcal/mol)
CC(O)P(CO)CF>>CC=P(O)(CO)CF  68.7 ± 0.6
CC(O)P(CO)CF>>C=P(O)(CF)C(C)O  68.6 ± 0.6
CO[C@]1(N=O)[C@@H](N)OC1(C)C>>COC1=[N+]([O-])C(N)OC1(C)C  24.6 ± 0.8
CC[C@H](C)[C@H](CC)ON>>CC[C@H](C)[C@H](CC)[NH2+][O-]  63.8 ± 2.1
C=C(CCON=S)N=S>>C=C(CC[N+](=O)[S-])N=S  60.1 ± 2.1
CCC(CN)ON=S>>CCC(CN)OS#N  39.3 ± 2.1